Calculated reactions, lowest barriers found (gas phase, no zero-point energy; closed-shell steps only; machine-learned potential, ±1.9 kJ/mol)

C=C1CC[C@@]2(C)CCC[C@@H]2C1
- C=C1CCCCCC(=C)CC1: activation energy 481 kJ/mol, energy change 93 kJ/mol
- C1C[C@@H]2C[C@H]3CC[C@@]2(C1)CC3: activation energy 527 kJ/mol, energy change 466 kJ/mol